Lowest calculated barriers found (electronic energies, gas phase; products apart; from a machine-learned potential)

From CC(O)(O)c1ccc(N)cc1

| product | barrier (kJ/mol) | reaction energy (kJ/mol) | kind |
|---|---|---|---|
| CC(=O)c1ccc(N)cc1.O | 180 ± 3 | +17 ± 3 | loss of water |
| CC(=O)O.Nc1ccccc1 | 313 ± 3 | -3 ± 3 | loss of acetic acid |
| C.Nc1ccc(C(=O)O)cc1 | 329 ± 3 | -30 ± 3 | loss of methane |


From OB(O)CC(O)O

| product | barrier (kJ/mol) | reaction energy (kJ/mol) | kind |
|---|---|---|---|
| O.O=CCB(O)O | 185 ± 2 | +40 ± 2 | loss of water |
| O.O/C=C\B(O)O | 289 ± 2 | +55 ± 2 | loss of water |
| CC(O)O.O=BO | 301 ± 2 | +119 ± 2 |  |
| CB(O)O.O=CO | 359 ± 2 | +23 ± 2 | loss of formic acid |
| O=C(O)CB(O)O.[H][H] | 363 ± 2 | +40 ± 2 | loss of hydrogen |


From OCCCC(O)O

| product | barrier (kJ/mol) | reaction energy (kJ/mol) | kind |
|---|---|---|---|
| O.O=CCCCO | 198 ± 1 | +39 ± 1 | loss of water |
| C=CCC(O)O.O | 300 ± 1 | +45 ± 1 | loss of water |
| O.O/C=C\CCO | 301 ± 1 | +64 ± 1 | loss of water |
| O[C@H]1CC[C@@H](O)O1.[H][H] | 412 ± 2 | +73 ± 1 | loss of hydrogen |